Lowest calculated barriers found (gas phase, electronic energies; products in contact)

reactant: CC[C@]1(F)[C@@H](S)[C@]12C=CC=N2
product: CCC(F)(C=S)c1ccc[nH]1
barrier: 18 ± 1 kcal/mol
reaction energy: -24 ± 1 kcal/mol

reactant: C/C=C\ON(C)SC
product: C/C=C\[O-].C/N=[S+]/C
barrier: 15 ± 1 kcal/mol
reaction energy: 15 ± 2 kcal/mol